Calculated reaction energies (electronic energies, gas phase; products apart; closed-shell steps only; machine-learned potential)

product, reaction energy (kcal/mol)

**O=C(CCl)C1=NC1**
[C-]#[N+]CC(=O)CCl	-20 ± 1
O/C(=C/Cl)C1=NC1	+4 ± 1
O/C(CCl)=C1C=N\1	+18 ± 1
C#C/N=C(/O)CCl	-7 ± 1
**CP1C=C2C(=C=O)BC2O1**
CP1C[C@@]23B(C2=C=O)[C@@H]3O1	+39 ± 1
C[P+]1=CC2=C=C3O[BH-]3C2O1	+44 ± 1
C[P+]1=CC2C(=[BH-]C2=C=O)O1	+49 ± 2
C=POC1BC(=C=O)C1=C	+14 ± 1
CP1[O+]=C[B-]23C(C=O)=C2C13	+46 ± 2
**C=C(C)[Si]1(C)CC1**
CC1=[Si](C)CCC1	-1 ± 1
C=C[SiH](C)C(=C)C	-9 ± 1
C=C[Si](C)=C(C)C	+10 ± 1
C=C(C)[Si](=C)CC	+12 ± 1
**ClCC1=C2NC2CN1**
[NH-]C1=CC[NH+]=C1CCl	-36 ± 1
ClCC12NCC3[C-]1[NH+]32	+14 ± 1
Cl/C=C1/NCC2[NH2+][C-]12	+6 ± 1
**NNCCl**
C=NN.Cl	+12 ± 1
C1NN1.Cl	+28 ± 1
[NH3+]N[CH-]Cl	+72 ± 1
**CC1=C(S)[C@@H]2CN[C@@]1([SiH3])C2**
C=N.CC1=C([SiH3])CC=C1S	+19 ± 1
C[C@H]1C(=S)[C@@H]2CN[C@@]1([SiH3])C2	-5 ± 1
CC1=C([SiH3])C[C@@H](C=N)[C@@H]1S	-4 ± 1
C=N[C@@]1([SiH3])CC=C(S)[C@@H]1C	+9 ± 1
CC1=C(S)[C@@H]2CN[SiH2][C@H]1C2	-36 ± 1
CC(=C=S)C1([SiH3])CCCN1	+13 ± 1
CC1=C(S)[C@H]2[CH-][C@]1([SiH3])[NH2+]C2	+67 ± 1
**O=C1CC=C=CCC1O**
C=C/C=C/CC(=O)C=O	-12 ± 1
O[C@@H]1C=CC2=CC[C@@]21O	+12 ± 1
O=C1CCC2=CCC1O2	-7 ± 1
O=C1CC=C2CCC1O2	-9 ± 1
CC=C=CCC(=O)C=O	+2 ± 1
**C=C(F)OC(N)CON**
CC(=O)F.N=CCON	-9 ± 1
CC(=O)F.N/C=C\ON	-10 ± 1
CC(=O)F.N/C=C/ON	-7 ± 1
C=C(O)F.N=CCON	+16 ± 1
**Nc1ccc(/C=C\Br)cc1**
N=C1C=CC(/C=C\Br)=CC1	+28 ± 1
**Cc1ccc(/C=C/Br)cc1**
CC1=C[C@@H]2C(=C[C@H]2Br)C=C1	+39 ± 1
CC1C=CC(=C=CBr)C=C1	+42 ± 1
**C[Si](C)(C)/C=C/Br**
Br.C#C[Si](C)(C)C	+25 ± 1
**NC/C=C/Br**
N/C=C/CBr	-8 ± 1
N[C@@H]1C[C@H]1Br	+5 ± 1
Br.C#CCN	+31 ± 1
BrCC1CN1	+8 ± 1